Calculated barriers (electronic energies, gas phase; closed-shell steps only)

Start: C=C/C(=C/C)CCl

| product | barrier (kJ/mol) | kind |
|---|---|---|
| CC1CC=C1CCl | 181 ± 2 | ring closure (ring of 4) |
| C=CC(=C)C=C.Cl | 203 ± 2 | loss of hydrogen chloride |
| C=CC(=C)C(C)Cl | 222 ± 2 | [1,3] shift of a group |
| C=C1[C@H](C)[C@@H]1CCl | 280 ± 9 |  |

Start: CCSC(F)C(=O)SC

| product | barrier (kJ/mol) | kind |
|---|---|---|
| CC=S.CS/C(O)=C\F | 230 ± 3 |  |
| CCS/C(F)=C(\O)SC | 283 ± 3 | [1,3] hydrogen shift |
| CCSC(F)=C=O.CS | 302 ± 3 | loss of methanethiol |
| CCF.CSC(=O)C=S | 330 ± 3 |  |

Start: O=C1NNC(F)SO1

| product | barrier (kJ/mol) | kind |
|---|---|---|
| OC1=NNC(F)SO1 | 227 ± 2 | [1,3] hydrogen shift |
| O=C(N/N=C\F)OS | 247 ± 3 |  |
| O[C@]12NN1[C@@H](F)SO2 | 324 ± 3 |  |

Start: C[C@H]1S[C@@H]1C(=O)O

| product | barrier (kJ/mol) | kind |
|---|---|---|
| C/C(S)=C/C(=O)O | 239 ± 9 |  |

Start: C=NSC(Cl)C1=NOCC1

| product | barrier (kJ/mol) | kind |
|---|---|---|
| ClC1SNCN2OCC=C12 | 194 ± 3 |  |
| C=NS/C(Cl)=C1/CCON1 | 274 ± 3 | [1,3] hydrogen shift |
| C=NSC(Cl)/C(=C/C)N=O | 329 ± 3 |  |
| C=C[C@H](N=O)[C@H](Cl)SN=C | 352 ± 3 |  |

Start: N[C@H]1OC[C@]1(Cl)CCl

| product | barrier (kJ/mol) | kind |
|---|---|---|
| C=O.N/C=C(\Cl)CCl | 188 ± 2 | retro-[2+2] cycloaddition |
| N=CC(Cl)(CO)CCl | 199 ± 2 |  |
| C=C(Cl)CCl.NC=O | 282 ± 9 | retro-[2+2] cycloaddition |